Isomers by computed energy, kcal/mol (gas phase, electronic energies; best shapes found; ±0.6 kcal/mol)

C=NC(C)C(C)(C)CN  0
CC1N(C)NCC1(C)C  9
C=NN(C)C(C)C(C)C  20
CC1[NH+](C)N[CH-]C1(C)C  82

C=C(Br)COC(OS)C(C)C  0
CC(C)C(OS)OC/C=C\Br  0
C=C(Br)COC([SH]=O)C(C)C  10

C#CCNBC  0
C#C/C=[NH+]/[BH2-]C  34
C=C=C[NH+]1[BH2-]C1  40

C=N/C=N/CCF  0
C=N/C=N\CCF  1
FCCN1C=NC1  11

C=CC(=O)C(C)(S)CCC  0
C=C[C@]1(O)S[C@@]1(C)CCC  8
C=C[C@]1(O)S[C@]1(C)CCC  8

CC(=S)NC#N  0
C/C(S)=N\C#N  3
C/C(C#N)=N\S  12
C=C(S)N=C=N  17

COC(=O)C[CH+]c1ccc(F)cc1  0
COC(=O)C1CC12C=C[C+](F)C=C2  8
CO/C(O)=C1\CC12C=C[C+](F)C=C2  39

C[C@H]1[SiH2]N[C@@](C)(N)[C@]1(C)F  0
CC(=N)[C@](C)(F)[C@@H](C)[SiH2]N  6
CC[C@@](C)(F)[C@](C)(N)N=[SiH2]  44

FC1=N[C@@H]2CC[C@@H](C2)O1  0
C/C=C\C/C=N\C(=O)F  13
C[C@@H]1[C@H]2C[C@@H]1N=C(F)O2  22
C=C[C@H]1CC=N[C@H](F)O1  23
C=CN1CC=COC1F  26

CCSCC(=O)CC#N  0
[C-]#[N+]CC(=O)CSCC  23
[C-]#[N+]/C=C(\O)CSCC  29
CCSCC(=O)C1C=N1  41
CCS/C=C(/O)C1C=N1  50
CCSC/C(O)=C1C=N/1  63